Computed activation energies (gas phase, electronic energies; closed-shell steps only; machine-learned potential)

{
 "reactant": "C=C(O/C(C)=C\\S)C(C)N",
 "reactions_kcal_mol": [
  {
   "product": "C#CC(C)N.CC(=O)CS",
   "barrier": 58,
   "error": 1
  }
 ]
}

{
 "reactant": "C[C@](N)(C[C@H](N)P)C(=N)F",
 "reactions_kcal_mol": [
  {
   "product": "C[C@@](N)(C#N)C[C@H](N)P.F",
   "barrier": 49,
   "error": 1,
   "type": "loss of hydrogen fluoride"
  },
  {
   "product": "C[C@]1(N)C[C@H](N)P[C@@]1(N)F",
   "barrier": 53,
   "error": 1
  },
  {
   "product": "CC(N)(CC=N)C(=N)F.P",
   "barrier": 58,
   "error": 1
  },
  {
   "product": "C[C@@](N)(C=N)C[C@H](N)PF",
   "barrier": 62,
   "error": 1
  }
 ]
}

{
 "reactant": "CC1=CNOCN1C(O)O",
 "reactions_kcal_mol": [
  {
   "product": "C/C(C=N)=N\\C(O)O.C=O",
   "barrier": 17,
   "error": 1,
   "type": "retro-[4+2] cycloaddition"
  },
  {
   "product": "CC1=CNOCN1.O=CO",
   "barrier": 41,
   "error": 1,
   "type": "loss of formic acid"
  },
  {
   "product": "CC1=NCONC1.O=CO",
   "barrier": 43,
   "error": 1,
   "type": "loss of formic acid"
  }
 ]
}

{
 "reactant": "CCN(O)C(C)(CN)CC=O",
 "reactions_kcal_mol": [
  {
   "product": "CCN(O)[C@]1(C)CN[C@@H](O)C1",
   "barrier": 36,
   "error": 1
  },
  {
   "product": "C/C=N/C(C)(CN)CC=O.O",
   "barrier": 59,
   "error": 1,
   "type": "loss of water"
  },
  {
   "product": "CCN(O)C(C)(C)CNC=O",
   "barrier": 76,
   "error": 1
  }
 ]
}

{
 "reactant": "CC/C=C1\\CCC1C",
 "reactions_kcal_mol": [
  {
   "product": "C=CCC/C=C\\CC",
   "barrier": 79,
   "error": 2
  }
 ]
}

{
 "reactant": "NO/C(Cl)=C1/C[SiH2]OC(=O)O1",
 "reactions_kcal_mol": [
  {
   "product": "NC1(C(=O)Cl)C[SiH2]OC(=O)O1",
   "barrier": 22,
   "error": 2,
   "type": "[1,3] shift of a group"
  },
  {
   "product": "C=C(OC(=O)[O+]=[SiH-])C(Cl)ON",
   "barrier": 55,
   "error": 1
  }
 ]
}

{
 "reactant": "C=C1OCNN1O",
 "reactions_kcal_mol": [
  {
   "product": "C=C1N=NCO1.O",
   "barrier": 29,
   "error": 1,
   "type": "loss of water"
  },
  {
   "product": "C=NN(O)C(=C)O",
   "barrier": 39,
   "error": 1
  },
  {
   "product": "C=C(N=O)OCN",
   "barrier": 45,
   "error": 1
  },
  {
   "product": "C=N.O=C1CN1O",
   "barrier": 52,
   "error": 1
  }
 ]
}

{
 "reactant": "CC(C)C([SiH3])OC=S",
 "reactions_kcal_mol": [
  {
   "product": "CC(C)=C[SiH3].O=CS",
   "barrier": 42,
   "error": 1
  },
  {
   "product": "[CH]OC([SiH2]S)C(C)C",
   "barrier": 52,
   "error": 1
  },
  {
   "product": "CC(C)C=[SiH2].O=CS",
   "barrier": 57,
   "error": 1
  },
  {
   "product": "C=S.CC(C)C1O[SiH2]1",
   "barrier": 65,
   "error": 1
  },
  {
   "product": "CC(C)C=O.[SiH3]C=S",
   "barrier": 66,
   "error": 2
  },
  {
   "product": "C[C@H]1C[C@H](S)O[C@@H]1[SiH3]",
   "barrier": 71,
   "error": 1
  },
  {
   "product": "CC(C)C=[SiH2].OC=S",
   "barrier": 78,
   "error": 1
  }
 ]
}

{
 "reactant": "CN[C@]12C[C@@]1(C)OON2",
 "reactions_kcal_mol": [
  {
   "product": "CN/C(CC(C)=O)=[NH+]\\[O-]",
   "barrier": 1,
   "error": 1
  },
  {
   "product": "CNC(=N)C/C(C)=[O+]/[O-]",
   "barrier": 29,
   "error": 1
  }
 ]
}

{
 "reactant": "C=CC(C)/C=C(/O)NC",
 "reactions_kcal_mol": [
  {
   "product": "C=CC(C)CC(=O)NC",
   "barrier": 43,
   "error": 1,
   "type": "[1,3] hydrogen shift"
  },
  {
   "product": "C[C@H]1C=C(O)N(C)[C@H]1C",
   "barrier": 60,
   "error": 1
  },
  {
   "product": "C=CC(C)C=C=NC.O",
   "barrier": 64,
   "error": 1,
   "type": "loss of water"
  }
 ]
}

{
 "reactant": "C/C(=C/F)C(C)(C)O",
 "reactions_kcal_mol": [
  {
   "product": "C=C(C)/C(C)=C\\F.O",
   "barrier": 68,
   "error": 1,
   "type": "loss of water"
  },
  {
   "product": "CC(C)=C(C)C(O)F",
   "barrier": 69,
   "error": 1,
   "type": "[1,3] shift of a group"
  },
  {
   "product": "CC1(C)OC1(C)CF",
   "barrier": 75,
   "error": 1
  },
  {
   "product": "C/C=C/F.CC(C)=O",
   "barrier": 84,
   "error": 1,
   "type": "loss of acetone"
  },
  {
   "product": "C.CC(=O)/C(C)=C\\F",
   "barrier": 87,
   "error": 1,
   "type": "loss of methane"
  },
  {
   "product": "C/C=C1/OC1(C)C.F",
   "barrier": 94,
   "error": 1,
   "type": "loss of hydrogen fluoride"
  }
 ]
}

{
 "reactant": "C=CP(C)CCBr",
 "reactions_kcal_mol": [
  {
   "product": "C/C=P/C.C=CBr",
   "barrier": 52,
   "error": 1
  },
  {
   "product": "C/P=C/CBr.C=C",
   "barrier": 55,
   "error": 1,
   "type": "loss of ethylene"
  },
  {
   "product": "Br.C=CP(C)C=C",
   "barrier": 58,
   "error": 1,
   "type": "loss of hydrogen bromide"
  },
  {
   "product": "C=C[PH]1(C)CC1Br",
   "barrier": 77,
   "error": 1
  },
  {
   "product": "CP1CCC(Br)C1",
   "barrier": 93,
   "error": 1
  }
 ]
}